Calculated reactions, lowest barriers found (electronic energies, gas phase; relative to separate molecules; products apart, ions in contact; closed-shell steps only; machine-learned potential)

**Cl[C@]1(Br)C[C@@H]2C[C@H]1C2**
  Br.ClC1=C[C@@H]2C[C@H]1C2   Ea = 223 ± 2 kJ/mol, energy change 136 ± 3 kJ/mol
  BrC1=C[C@@H]2C[C@H]1C2.Cl   Ea = 247 ± 2 kJ/mol, energy change 129 ± 2 kJ/mol
  C=CCC(Cl)(Br)C=C   Ea = 270 ± 9 kJ/mol, energy change 41 ± 2 kJ/mol
  C[C@@H]1C=C[C@@](Cl)(Br)C1   Ea = 289 ± 9 kJ/mol, energy change -51 ± 2 kJ/mol

---

**CN1NSC(S)=C1F**
  C/N=C(\F)[C-](S)[S+]=N   Ea = 119 ± 2 kJ/mol, energy change -56 ± 2 kJ/mol
  C/N=C(/F)[C-](S)[S+]=N   Ea = 155 ± 2 kJ/mol, energy change -38 ± 2 kJ/mol
  C[N+]1=NSC(S)[C-]1F   Ea = 220 ± 2 kJ/mol, energy change 25 ± 2 kJ/mol
  CN(N[S-])C(F)=C=[SH+]   Ea = 254 ± 9 kJ/mol, energy change 204 ± 9 kJ/mol

---

**SC1=NOC=CC1NCCl**
  N#CS.O=C/C=C/NCCl   Ea = 115 ± 3 kJ/mol, energy change -85 ± 3 kJ/mol
  C=NC1C=CON=C1S.Cl   Ea = 126 ± 3 kJ/mol, energy change 80 ± 3 kJ/mol
  S=C1NOC=CC1NCCl   Ea = 154 ± 3 kJ/mol, energy change 0 ± 3 kJ/mol
  N=CCl.SC1=NOCC=C1   Ea = 249 ± 3 kJ/mol, energy change 74 ± 3 kJ/mol
  SC1=NOC[C@H]2[C@@H]1N2CCl   Ea = 351 ± 3 kJ/mol, energy change 69 ± 3 kJ/mol

---

**C=C(O)B(C)O**
  CB1OC1(C)O   Ea = 226 ± 2 kJ/mol, energy change 103 ± 2 kJ/mol
  CB(O)C(C)=O   Ea = 260 ± 2 kJ/mol, energy change -20 ± 2 kJ/mol
  C.C=C(O)B=O   Ea = 272 ± 2 kJ/mol, energy change 75 ± 2 kJ/mol
  C.C=C1OB1O   Ea = 303 ± 2 kJ/mol, energy change 100 ± 2 kJ/mol
  C#CB(C)O.O   Ea = 343 ± 2 kJ/mol, energy change 103 ± 2 kJ/mol

---

**C=C(CCCCl)NCN**
  C=C1CCC[NH+]1CN.[Cl-]   Ea = 156 ± 3 kJ/mol, energy change 47 ± 3 kJ/mol
  C=N.CC(=N)CCCCl   Ea = 192 ± 3 kJ/mol, energy change 62 ± 3 kJ/mol
  C=C(CCCCl)[N-]C[NH3+]   Ea = 203 ± 3 kJ/mol, energy change 183 ± 3 kJ/mol
  C/C(CCCCl)=N/CN   Ea = 263 ± 3 kJ/mol, energy change -10 ± 3 kJ/mol

---

**CCCP(C)C=O**
  C/P=C/O.C=CC   Ea = 232 ± 2 kJ/mol, energy change 138 ± 2 kJ/mol
  C=O.CC/C=P/C   Ea = 285 ± 2 kJ/mol, energy change 129 ± 2 kJ/mol
  C=O.C=PCCC   Ea = 307 ± 2 kJ/mol, energy change 142 ± 2 kJ/mol
  CCC.CP=C=O   Ea = 314 ± 9 kJ/mol, energy change 54 ± 2 kJ/mol

---

**COCCC1CN1**
  [CH2-]/[NH+]=C/CCOC   Ea = 205 ± 2 kJ/mol, energy change 87 ± 2 kJ/mol
  COCCCC=N   Ea = 258 ± 9 kJ/mol, energy change -68 ± 2 kJ/mol
  C/N=C/CCOC   Ea = 279 ± 2 kJ/mol, energy change -52 ± 2 kJ/mol
  C=CC1CN1.CO   Ea = 298 ± 2 kJ/mol, energy change 66 ± 2 kJ/mol

---

**CCC1=C(C)N1.Oc1n[nH]s[nH]o1**
  CCC1=NC1C.Oc1n[nH]s[nH]o1   Ea = 119 ± 4 kJ/mol, energy change -128 ± 4 kJ/mol

---

**CC#CN(C)SC**
  CN=C=C(C)SC   Ea = 196 ± 9 kJ/mol, energy change -101 ± 2 kJ/mol
  C=S.CC#CNC   Ea = 232 ± 2 kJ/mol, energy change 68 ± 2 kJ/mol

---

**N/N=C(\C=C=O)OO**
  N/N=C1\CC(=O)OO1   Ea = 214 ± 2 kJ/mol, energy change -91 ± 2 kJ/mol

---

**C#CC(=N)OC.CCN=C=S**
  C/C=N\C(=S)/C=C/C(=N)OC   Ea = 152 ± 3 kJ/mol, energy change -128 ± 3 kJ/mol
  CCN1C=C=C(OC)NC1=S   Ea = 180 ± 3 kJ/mol, energy change -82 ± 3 kJ/mol

---

**NC(C#CCO)CF**
  N.OC=C=C=CCF   Ea = 273 ± 2 kJ/mol, energy change 76 ± 2 kJ/mol
  [NH3+]C(C#C[CH-]O)CF   Ea = 273 ± 2 kJ/mol, energy change 228 ± 2 kJ/mol
  C=C(N)C#CCO.F   Ea = 278 ± 2 kJ/mol, energy change 22 ± 2 kJ/mol
  C=C=C=C(N)CF.O   Ea = 298 ± 2 kJ/mol, energy change 45 ± 2 kJ/mol
  C#CCO.N=CCF   Ea = 327 ± 2 kJ/mol, energy change 96 ± 2 kJ/mol
  NC(/C=C1\CO1)CF   Ea = 340 ± 2 kJ/mol, energy change 16 ± 2 kJ/mol